[4+2] cycloaddition: 15 computed examples (gas phase, no zero-point energy; relative to separate molecules; ±0.8 kcal/mol)

barrier in kcal/mol
C=CC=C.CS(=O)/C=C/C#N → CS(=O)C1CC=CCC1C#N: 19
CC(=O)N/C=C/C#N.c1ccoc1 → CC(=O)N[C@@H]1[C@@H](C#N)[C@H]2C=C[C@@H]1O2: 23
C=CC/C=C\C#N.C=CC=C → N#C/C=C\CC1CC=CCC1: 24
C=P.N#C/C=C\C1CO1 → C1=C[C@@H]([C@H]2CO2)CPN=1: 25
C=CC#N.Oc1ccccc1 → N#C[C@@H]1C[C@]2(O)C=C[C@H]1C=C2: 33
C=CC=C.N#C/C=C/N → N/C=C/C1=NCC=CC1: 33
C1=CCC=C1.N#C/C=C/Cl → Cl[C@@H]1C=C=N[C@@H]2CC=C[C@H]12: 38
N#C/C=C\C(N)=O.c1ccoc1 → N#C/C=C\[C@@]1(N)O[C@@H]2C=C[C@H]1O2: 40
C#N.N#C/C=C/CC(=O)O → O=C(O)CC1C=C=NC=N1: 44
C=CC=C.N#C/C=C\CO → C=C[C@@H]1CN=C=C[C@@H]1CO: 44
C=CC=C.COC/C=C/C#N → C=C[C@@H]1CN=C=C[C@@H]1COC: 44
N#C/C=C\CO.c1ccoc1 → OC[C@@H]1C=C=N[C@H]2OC=C[C@@H]12: 47
C#C/C=C\C#N.O=CO → N#C[C@@H]1C=C=CO[C@H]1O: 47
C#N.CC(=O)N/C=C\C#N → CC(=O)NC1C=C=NC=N1: 52
C=CC(=C)OC.N#C/C=C\Cl → C=C[C@@]1(OC)CN=C=C[C@H]1Cl: 54